Calculated barriers for different R in [R]C1NC1C(=O)OC (ring opening) (gas phase, no zero-point energy; lowest routes found; ±3 kJ/mol)

R = 2-thienyl: COC(=O)[C@H]1N[C@@H]1c1cccs1 → CO/C([O-])=C/[NH+]=C/c1cccs1

barrier, kJ/mol
COC(=O)[C@H]1N[C@@H]1c1cccs1 → CO/C([O-])=C/[NH+]=C/c1cccs1: 141
COC(=O)[C@H]1N[C@@H]1[N+](=O)[O-] → COC(=O)/C=[NH+]\C=[N+]([O-])[O-]: 177
COC[C@H]1N[C@@H]1C(=O)OC → COC/C=[NH+]/C=C(\[O-])OC: 182
COC(=O)[C@H]1N[C@@H]1CF → CO/C([O-])=C/[NH+]=C/CF: 184
COC(=O)C1CN1 → C=[NH+]/C=C(\[O-])OC: 185
COC(=O)[C@H]1N[C@@H]1CC(C)=O → CO/C([O-])=C/[NH+]=C/CC(C)=O: 187